Calculated reaction energies (gas phase, electronic energies; reactants and products apart; closed-shell steps only)

Reactions of C#[N+][O-].CC(Br)CC(=O)O
- C/C=C\C(=O)O.O/N=C\Br: ΔE = -0.28 ± 0.03 eV

Reactions of CCCC(C)(F)S
- CCCC(C)=S.F: ΔE = 0.50 ± 0.02 eV
- C=C(S)CCC.F: ΔE = 0.68 ± 0.02 eV
- CC/C=C(/C)S.F: ΔE = 0.59 ± 0.02 eV
- CC/C=C(/C)F.S: ΔE = 0.89 ± 0.02 eV
- C=C(F)CCC.S: ΔE = 0.96 ± 0.02 eV
- CC[C@@H](S)[C@@H](C)F: ΔE = 0.07 ± 0.02 eV
- C.CCCC(F)=S: ΔE = 0.66 ± 0.02 eV

Reactions of CONP(C)O.O/C(Cl)=C(/F)Br
- CONP(C)O[C@@](O)(Cl)[C@H](F)Br: ΔE = -1.07 ± 0.04 eV
- CONP(C)O[C@@](F)(Br)[C@H](O)Cl: ΔE = -1.19 ± 0.04 eV

Reactions of C=CN(C)C.FC(F)(F)OCCBr
- C=COC(F)(F)F.CC(Br)N(C)C: ΔE = -0.19 ± 0.04 eV
- C=CC(Br)COC(F)(F)F.CNC: ΔE = 0.04 ± 0.04 eV
- C[NH+](C)[CH-]CC(Br)COC(F)(F)F: ΔE = 1.48 ± 0.04 eV

Reactions of BO.CCBr
- OBCCBr.[H][H]: ΔE = 0.14 ± 0.02 eV
- CC(Br)BO.[H][H]: ΔE = 0.08 ± 0.02 eV
- [OH2+][BH2-]CCBr: ΔE = 0.92 ± 0.02 eV
- CC.OBBr: ΔE = -1.43 ± 0.02 eV

Reactions of CCCC(C)(F)CC=O
- CCC/C(C)=C/C=O.F: ΔE = 0.56 ± 0.03 eV
- C=C(C)CCC.O=CF: ΔE = 0.60 ± 0.03 eV
- CC/C=C(\C)CC=O.F: ΔE = 0.70 ± 0.03 eV
- C=C(CC=O)CCC.F: ΔE = 0.74 ± 0.03 eV
- C=C(F)CCC.C=CO: ΔE = 1.47 ± 0.03 eV
- C=CO.CC/C=C(\C)F: ΔE = 1.44 ± 0.03 eV
- CCCC(C)(F)/C=C/O: ΔE = 0.39 ± 0.03 eV